Loss of methylamine, calculated barrier and reaction energy (gas phase, no zero-point energy; products apart; closed-shell steps only; machine-learned potential, ±0.03 eV)

barrier, reaction energy in eV
- CN[C@@](O)(SC)[C@@H](C)O → CN.CSC(=O)C(C)O: 1.59, 0.05
- CCC(=S)/C=N/NC → CCC(=S)C#N.CN: 2.60, -0.15
- CNN(C)C#N → C=NC#N.CN: 3.05, -0.05
- CN[C@@H](C)[C@@](O)(CN)OC → C=CC(O)(CN)OC.CN: 3.06, 1.02
- CN[C@@H](C)[C@@H](N)Cl → C=CC(N)Cl.CN: 3.33, 1.03
- CN[C@@H](C)[C@@](O)(CN)OC → CN.CNC(C)C(=O)OC: 3.82, 0.04
- CC(O)(CN)CCC=O → CC(=O)CCC=O.CN: 4.12, 0.57
- CC[C@@H]1[C@H](C)[C@@]1(O)CN → CC[C@H]1C(=O)[C@H]1C.CN: 4.15, 1.32